Substituent effects on [R]C=CC=O with formic acid ([4+2] cycloaddition), computed (gas phase, electronic energies; relative to separate molecules; lowest routes found; ±0.6 kcal/mol)

R = difluoromethyl: O=C/C=C/C(F)F.O=CO → O[C@H]1OC=C[C@H](C(F)F)O1

R,barrier relative to R = H / kcal/mol,reaction energy / kcal/mol
tert-butyl,-1.8,-0.7
dimethylphosphino,-1.3,0.8
difluoromethyl,-0.6,-3.6
H,0.0,-1.3
trifluoromethyl,0.3,-3.8
methoxycarbonyl,1.7,0.3
(R = H: 30.4 kcal/mol)